Computed reactions, easiest found (gas phase, no zero-point energy; relative to the pair in contact; products in contact)

# C=[O+]C.COC(=O)C1CO1
→ C=O.C[O+](C)C(=O)C1CO1: activation energy 36.2 ± 0.4 kcal/mol; ΔE 24.9 ± 0.4 kcal/mol

# C[S-].FCC1CO1
→ CSCC([O-])CF: activation energy 11.1 ± 0.5 kcal/mol; ΔE -12.9 ± 0.5 kcal/mol
→ CSC(C[O-])CF: activation energy 15.5 ± 0.5 kcal/mol; ΔE -10.6 ± 0.5 kcal/mol
→ CSCC1CO1.[F-]: activation energy 23.1 ± 0.5 kcal/mol; ΔE -7.3 ± 0.5 kcal/mol
→ CS.[O-]C/C=C/F: activation energy 32.6 ± 0.5 kcal/mol; ΔE 13.8 ± 0.5 kcal/mol
→ CS.[O-]C/C=C\F: activation energy 33.1 ± 0.5 kcal/mol; ΔE 15.6 ± 0.5 kcal/mol
→ C=CCF.CS[O-]: activation energy 36.6 ± 0.5 kcal/mol; ΔE 0.6 ± 0.5 kcal/mol
→ CS.[O-]/C=C\CF: activation energy 47.1 ± 2.1 kcal/mol; ΔE -21.4 ± 0.5 kcal/mol
→ C=C([O-])CF.CS: activation energy 50.8 ± 2.1 kcal/mol; ΔE -17.9 ± 0.5 kcal/mol

# COCC1CO1.O=[N+]=O
→ C[O+]1CC1CO[N+](=O)[O-]: activation energy 25.6 ± 0.6 kcal/mol; ΔE -1.6 ± 0.7 kcal/mol
→ COCC1CO[N+](=O)O1: activation energy 39.4 ± 0.6 kcal/mol; ΔE -14.5 ± 0.6 kcal/mol

# FC1CO1.[OH-]
→ F[C-]1CO1.O: activation energy 3.5 ± 0.3 kcal/mol; ΔE 1.0 ± 0.3 kcal/mol
→ FC1[CH-]O1.O: activation energy 4.5 ± 0.4 kcal/mol; ΔE 2.5 ± 0.4 kcal/mol
→ O=CCO.[F-]: activation energy 4.7 ± 0.4 kcal/mol; ΔE -58.7 ± 0.3 kcal/mol
→ [O-]CC(O)F: activation energy 16.8 ± 0.3 kcal/mol; ΔE -29.3 ± 0.4 kcal/mol
→ F.[O-]C1CO1: activation energy 29.2 ± 0.4 kcal/mol; ΔE -43.8 ± 0.3 kcal/mol

# C[S-].FC1CO1
→ CSCC([O-])F: activation energy 5.6 ± 0.4 kcal/mol; ΔE -32.6 ± 0.4 kcal/mol
→ CSC(F)C[O-]: activation energy 20.1 ± 0.4 kcal/mol; ΔE -7.6 ± 0.4 kcal/mol